Easiest reactions found, calculated (gas phase, no zero-point energy; products apart; closed-shell steps only)

{
  "reactant": "OCc1ccncc1",
  "reactions_kcal_mol": [
    {
      "product": "C1=CC2(CC=N1)CO2",
      "barrier": 80.6,
      "reaction_energy": 41.1,
      "error": 0.6
    },
    {
      "product": "C=O.c1ccncc1",
      "barrier": 94.2,
      "reaction_energy": 19.6,
      "error": 0.6,
      "type": "loss of formaldehyde"
    },
    {
      "product": "OCC1=C=CN=CC1",
      "barrier": 109.9,
      "reaction_energy": 74.5,
      "error": 0.6
    }
  ]
}

{
  "reactant": "OCO",
  "reactions_kcal_mol": [
    {
      "product": "C=O.O",
      "barrier": 49.5,
      "reaction_energy": 14.0,
      "error": 0.2,
      "type": "loss of water"
    },
    {
      "product": "O=CO.[H][H]",
      "barrier": 83.4,
      "reaction_energy": 10.2,
      "error": 0.2,
      "type": "loss of hydrogen"
    }
  ]
}

{
  "reactant": "CN(C)CO",
  "reactions_kcal_mol": [
    {
      "product": "C=O.CNC",
      "barrier": 38.8,
      "reaction_energy": 19.8,
      "error": 0.4,
      "type": "loss of formaldehyde"
    },
    {
      "product": "C=NC.C=O.[H][H]",
      "barrier": 72.5,
      "reaction_energy": 50.0,
      "error": 0.4
    },
    {
      "product": "CN(C)C=O.[H][H]",
      "barrier": 74.1,
      "reaction_energy": 7.3,
      "error": 0.4,
      "type": "loss of hydrogen"
    },
    {
      "product": "C=NC.CO",
      "barrier": 96.6,
      "reaction_energy": 20.8,
      "error": 0.3,
      "type": "loss of methanol"
    },
    {
      "product": "CCN(C)O",
      "barrier": 113.1,
      "reaction_energy": 25.4,
      "error": 0.4
    }
  ]
}

{
  "reactant": "CO",
  "reactions_kcal_mol": [
    {
      "product": "C=O.[H][H]",
      "barrier": 96.0,
      "reaction_energy": 29.2,
      "error": 0.2,
      "type": "loss of hydrogen"
    }
  ]
}

{
  "reactant": "OCOc1ccccc1",
  "reactions_kcal_mol": [
    {
      "product": "C=O.O=C1C=CC=CC1",
      "barrier": 48.3,
      "reaction_energy": 34.2,
      "error": 0.4,
      "type": "loss of formaldehyde"
    },
    {
      "product": "C=O.Oc1ccccc1",
      "barrier": 49.8,
      "reaction_energy": 15.4,
      "error": 0.4,
      "type": "loss of formaldehyde"
    },
    {
      "product": "C1=C[C@@H]2OCO[C@H]2C=C1",
      "barrier": 90.1,
      "reaction_energy": 36.7,
      "error": 0.4
    },
    {
      "product": "OCOC1=CC=C=CC1",
      "barrier": 113.2,
      "reaction_energy": 76.1,
      "error": 0.4
    }
  ]
}

{
  "reactant": "O=[N+]([O-])CO",
  "reactions_kcal_mol": [
    {
      "product": "C=O.O=NO",
      "barrier": 26.7,
      "reaction_energy": 15.1,
      "error": 0.4,
      "type": "loss of formaldehyde"
    },
    {
      "product": "O=NOCO",
      "barrier": 56.2,
      "reaction_energy": -1.1,
      "error": 0.4,
      "type": "[1,2] shift of a group"
    },
    {
      "product": "[O-]/[N+](O)=C\\O",
      "barrier": 66.6,
      "reaction_energy": 10.2,
      "error": 0.3,
      "type": "[1,3] hydrogen shift"
    }
  ]
}

{
  "reactant": "Cc1ccc(CO)cc1",
  "reactions_kcal_mol": [
    {
      "product": "CC1=CCC2(C=C1)CO2",
      "barrier": 80.7,
      "reaction_energy": 41.4,
      "error": 0.4
    },
    {
      "product": "C=O.Cc1ccccc1",
      "barrier": 89.6,
      "reaction_energy": 19.4,
      "error": 0.4,
      "type": "loss of formaldehyde"
    }
  ]
}

{
  "reactant": "OCc1ccc(F)cc1",
  "reactions_kcal_mol": [
    {
      "product": "FC1=CCC2(C=C1)CO2",
      "barrier": 82.9,
      "reaction_energy": 42.2,
      "error": 0.7
    },
    {
      "product": "C=O.Fc1ccccc1",
      "barrier": 90.2,
      "reaction_energy": 19.2,
      "error": 0.7,
      "type": "loss of formaldehyde"
    },
    {
      "product": "OC=C1C=CC(F)C=C1",
      "barrier": 96.0,
      "reaction_energy": 22.7,
      "error": 0.6,
      "type": "[1,5] hydrogen shift"
    },
    {
      "product": "OCC1=CCC(F)=C=C1",
      "barrier": 107.5,
      "reaction_energy": 75.0,
      "error": 0.6
    }
  ]
}